Loss of hydrogen bromide, calculated (gas phase, no zero-point energy; products apart; closed-shell steps only)

barrier, reaction energy in kJ/mol
C[Si@H]1CCC[C@]1(C)Br → Br.C=C1CCC[SiH]1C: 181 ± 2, 80 ± 2
C[Si@H]1CCC[C@]1(C)Br → Br.CC1=CCC[SiH]1C: 174 ± 2, 60 ± 3
S=C1CC=CC1Br → Br.S=C1C=CC=C1: 153 ± 2, 68 ± 2
O=c1cc(Br)[nH]c(=O)[nH]1 → Br.O=C1C=C=NC(=O)N1: 328 ± 3, 304 ± 3
C[Si@H]1CCC[C@]1(C)Br → Br.CC1=[Si](C)CCC1: 244 ± 9, 170 ± 2
CCC#CC(F)(Br)CCl → Br.CC=C=C=C(F)CCl: 203 ± 3, 107 ± 3